Isomers by computed energy, kcal/mol (gas phase, no zero-point energy; best shapes found; ±0.6 kcal/mol)

CC1=C(Br)C(C)CO1  0.0
C=C1OC[C@H](C)[C@H]1Br  0.7
CC1COCC=C1Br  3.6
C=C[C@@]1(Br)[C@@H](C)[C@H]1O  25.4
C=C=C(Br)C(C)CO  27.7

CCCC(C)S(=O)(=O)Br  0.0
CCCC(Br)S(C)(=O)=O  6.0
C=S(=O)(O)C(Br)CCC  51.9
CCCC(Br)=S(C)(=O)O  54.1

COCC1CC=CCCC1  0.0
COCC1C=CCCCC1  0.8
C=CCCC(C=C)COC  18.8

CC(O)/[N+]([O-])=C(/N)C=O  0.0
C[C@H](O)[C@](N)(C=O)N=O  19.3
C[C@@H]1O[C@H](O)[C@]1(N)N=O  28.0

C=CC1=CC[C@@H](C)[C@H]([C@@H]2CO2)C1  0.0
C=CC(C=C)CC(C=C)C(C)=O  2.2
C=CC(C=C)CC(C=C)CC=O  9.5
C=CC(C=C)C[C@H](C=C)[C@@H]1CO1  30.9

BrCC1CCCC1  0.0
C=CCCCCBr  16.1
BrCCCC1CC1  21.4

CCCC(=O)C(C=O)CC  0.0
CCCC(=O)C1(CC)CO1  18.4
CC/C=C(\O)C1(CC)CO1  27.4

O=C(O)C1(Br)CCCCC1  0.0
CC/C=C\CC(Br)C(=O)O  22.3
C=CCCCC(Br)C(=O)O  24.6
O=C(O)C(Br)CCC1CC1  29.5
O[C@H]1O[C@@H](C2CC2)C[C@H]1Br  45.2

CC1=N[C@H](O)[C@@](C)(F)O1  0.0
CC1=N[C@@H](F)[C@](C)(O)O1  1.3
CC(=O)/N=C(/O)C(C)F  3.1
C/C(=N/C=O)OC(C)F  12.8
CC(=O)C(O)/N=C(/C)F  13.1
C=C1N[C@H](O)[C@@](C)(F)O1  13.5
CC(=N)OC(C)(F)C=O  14.4
C=C=N[C@H](O)[C@](C)(O)F  30.9

NC(=O)C1CC=CCCC1  0.0
C=CCCC1CCNC1=O  5.1
C=CCC/C(=C\C)C(N)=O  15.1
C=CCCC(C=C)C(N)=O  19.2
C=CC1CCCCOC1=N  26.7
C=CCCC(C=C)C(=N)O  31.1